Loss of water, calculated (gas phase, no zero-point energy; closed-shell steps only; machine-learned potential, ±3 kJ/mol)

barrier in kJ/mol
- CN(O)C(C=N)C(=O)C#N → C=NC(C=N)C(=O)C#N.O: 256
- CC(=N)C1=NO[C@@H](C)[C@@H]1O → CC(=N)c1cc(C)on1.O: 292
- NC[C@@H](O)[C@@H](F)N=C=O → N/C=C\C(F)N=C=O.O: 329
- C=C(O)C(COC)ON → C=C=C(COC)ON.O: 364
- CCC/C(C#N)=C(\O)CF → CCCC(=C=CF)C#N.O: 388